Hydrogen transfer between molecules, calculated barrier and reaction energy (gas phase, electronic energies; relative to separate molecules; products in contact; from a machine-learned potential)

barrier, reaction energy in kcal/mol
CCC(=N)CS.OCN=C=C=S → CCC(=N)C=[SH+].OCN=C=C[S-]: 22.8 ± 2.2, -0.1 ± 2.2
C/C(O)=C1\CP1.NC=C=C=C=S → CC(=[OH+])C1=PC1.N/C=C/C#C[S-]: 7.0 ± 2.2, -7.0 ± 2.2
N=c1ccss1.O=C=C=C(O)O → O=C=C=C([O-])O.[NH2+]=c1ccss1: -8.8 ± 0.8, -9.8 ± 0.8
CN(N)[PH]#[N+][S-].COc1nccnn1 → CN(N)/P=N/[S-].COC1=NCC=[N+]=N1: 38.1 ± 2.4, 15.7 ± 2.2
C#CCSN=C.C=NC1C=CS1 → C#CCS[N-]C.C=NC1=[S+]C=C1: 42.3 ± 2.2, 33.5 ± 0.8
C[C@H]1SN[C@@H]1O.S=NC1=C2CC21 → CC1S[NH+]=C1O.[S-]/N=C1\[C@@H]2C[C@H]12: 11.1 ± 2.2, 2.1 ± 2.2
CCCC(N)Br.N#CNO → CCCC([NH3+])Br.N#C[N-]O: 23.6 ± 0.7, 16.6 ± 0.7